Calculated reaction energies (electronic energies, gas phase; products apart; closed-shell steps only; ±2 kJ/mol)

# NN1C=NC[C@H]2C[C@@H]21
- C1=CC1.C=N/C=N/N: energy change 138 kJ/mol